Calculated reactions (gas phase, no zero-point energy; relative to separate molecules; ±4 kJ/mol)

reactant: C[C:1](CCF)=[O:2].c1c[cH:4]nc[cH:3]1
product: C[C@:1]1(CCF)[O:2][C@H:3]2C=C[C@@H:4]1N=C2
bonds: formed C1-C4, O2-C3
barrier: 188 kJ/mol

reactant: CC([CH2:1]CF)=[O:2].c1c[cH:4][cH:3]cn1
product: C/C(=[CH:1]/CF)[O:2][CH:3]1C=NC=C[CH2:4]1
bonds: broken C1-H5; formed O2-C3, H5-C4
barrier: 254 kJ/mol

reactant: CC([CH2:1]CF)=[O:2].c1cn[cH:4][cH:3]c1
product: C/C(=[CH:1]\CF)[O:2][CH:4]1N=CC=C[CH2:3]1
bonds: broken C1-H5; formed O2-C4, H5-C3
barrier: 260 kJ/mol

reactant: CC(=O)[CH2:1]CF.c1c[cH:3]cn[cH:2]1
product: CC(=O)[C@@H:1](CF)[C@@H:3]1C=C[CH2:2]N=C1
bonds: broken C1-H4; formed C1-C3, H4-C2
barrier: 287 kJ/mol

reactant: O=C(CCF)[CH3:1].c1c[cH:3]nc[cH:2]1
product: O=C(CCF)[CH2:1][CH:2]1C=C[CH2:3]N=C1
bonds: broken C1-H4; formed C1-C2, H4-C3
barrier: 322 kJ/mol


reactant: FC[SiH3:1].c1c[cH:3][nH][cH:2]1
product: FC[SiH2:1][CH:3]1C=C[CH2:2]N1
bonds: broken Si1-H4; formed Si1-C3, H4-C2
barrier: 160 kJ/mol

reactant: FC[SiH3:1].c1cc[nH:2]c1
product: FC[SiH2:1][n:2]1cccc1.[H:3][H:4]
bonds: broken Si1-H3, N2-H4; formed Si1-N2, H3-H4
barrier: 237 kJ/mol

reactant: F[CH2:1][SiH3].c1c[cH:3][nH][cH:2]1
product: F[C@@H:1]([SiH3])[C@H:3]1C=C[CH2:2]N1
bonds: broken C1-H4; formed C1-C3, H4-C2
barrier: 264 kJ/mol